Calculated reactions and barriers (gas phase, no zero-point energy; relative to separate molecules; from a machine-learned potential, ±2 kcal/mol)

CNC(N=[S:3])=[O:2].OC1CN1O[CH3:1]>>CN/C(=N/[S:3][CH2:1]ON1CC1O)[OH:2]
broken C1–H4; formed C1–S3, H4–O2
ΔE -37.5 kcal/mol, activation energy 30.6 kcal/mol

CN[C:2](N=S)=[O:3].CON1CC1[OH:1]>>CN[C@@:2](N=S)([O:1][C@H]1CN1OC)[OH:3]
broken O1–H4; formed O1–C2, H4–O3
ΔE +4.2 kcal/mol, activation energy 34.4 kcal/mol